Easiest reactions found, calculated (gas phase, electronic energies; reactants and products apart; closed-shell steps only; from a machine-learned potential)

CN[C@H]1C(SC)=C[C@@H](C)[Si@H]1S

| product | barrier (kcal/mol) | reaction energy (kcal/mol) | kind |
|---|---|---|---|
| C/C=C/[C@@H](SC)[C@H](NC)[SiH]=S | 50.0 ± 0.8 | 20.6 ± 0.8 |  |
| CC/C=C(/SC)C(NC)[SiH]=S | 53.1 ± 0.8 | 19.7 ± 0.8 |  |
| CNC/C(=C\C(C)[SiH]=S)SC | 55.2 ± 0.8 | 16.5 ± 0.8 |  |
| CN/C=C(/CC(C)[Si-]=[SH+])SC | 67.5 ± 0.8 | 26.6 ± 0.8 |  |
| C[NH2+]C1=C(SC)[CH-][C@@H](C)[Si@H]1S | 79.9 ± 0.8 | 35.9 ± 0.8 |  |

CC(CO)C(S)=C=CS

| product | barrier (kcal/mol) | reaction energy (kcal/mol) | kind |
|---|---|---|---|
| CC(CO)C(=S)/C=C\S | 43.3 ± 0.6 | -20.1 ± 0.6 | [1,3] hydrogen shift |
| CC(CO)/C(S)=C/C=S | 44.3 ± 0.7 | -19.8 ± 0.6 | [1,3] hydrogen shift |
| C#CC(=S)C(C)CO.S | 45.4 ± 0.6 | 18.1 ± 0.6 | loss of hydrogen sulfide |
| CC(C#CC=S)CO.S | 45.9 ± 0.6 | 17.9 ± 0.6 | loss of hydrogen sulfide |
| C/C=C/O.SC#CCS | 57.8 ± 0.6 | 25.3 ± 0.6 |  |
| C#C/C(S)=C(/C)CO.S | 61.9 ± 0.6 | 19.0 ± 0.6 | loss of hydrogen sulfide |
| CCCO.S=C=C=CS | 74.0 ± 0.6 | 19.2 ± 0.6 |  |
| C/C(CO)=C1\S\C1=C\S.[H][H] | 76.5 ± 2.1 | 32.5 ± 0.6 | loss of hydrogen |
| C=O.CCC(S)=C=CS | 91.3 ± 0.6 | 19.9 ± 0.6 | loss of formaldehyde |

CCOC(=O)C(Cl)CC

| product | barrier (kcal/mol) | reaction energy (kcal/mol) | kind |
|---|---|---|---|
| C=C.CCC(Cl)C(=O)O | 53.6 ± 0.6 | 19.0 ± 0.6 | loss of ethylene |
| C/C=C/C(=O)OCC.Cl | 59.9 ± 0.6 | 13.5 ± 0.6 | loss of hydrogen chloride |
| CCO/C(O)=C(\Cl)CC | 73.7 ± 0.6 | 27.1 ± 0.6 | [1,3] hydrogen shift |

COC(F)C(O)=C(C)C

| product | barrier (kcal/mol) | reaction energy (kcal/mol) | kind |
|---|---|---|---|
| C=O.CC(C)/C(O)=C\F | 61.3 ± 0.7 | 23.1 ± 0.6 | loss of formaldehyde |
| C=C(C)C(=O)C(F)OC.[H][H] | 67.7 ± 0.6 | 28.8 ± 0.6 | loss of hydrogen |
| COC(F)C(=O)C(C)C | 72.3 ± 0.6 | -7.8 ± 0.6 | [1,3] hydrogen shift |

COC1C(=O)C=CC(=O)C1=S(C)(=O)[O-]

| product | barrier (kcal/mol) | reaction energy (kcal/mol) | kind |
|---|---|---|---|
| COC1([O-])C=CC(=O)C(S(C)(=O)=O)=C1 | 18.5 ± 1.0 | 14.0 ± 1.0 | [1,2] shift of a group |

C=NCC(C)(Br)Br

| product | barrier (kcal/mol) | reaction energy (kcal/mol) | kind |
|---|---|---|---|
| Br.C=N/C=C(\C)Br | 52.6 ± 0.5 | 14.9 ± 0.5 | loss of hydrogen bromide |
| Br.C=N/C=C(/C)Br | 53.1 ± 0.5 | 16.3 ± 0.5 | loss of hydrogen bromide |
| Br.C=NCC(=C)Br | 54.0 ± 0.5 | 21.7 ± 0.5 | loss of hydrogen bromide |
| C=C(Br)Br.C=NC | 66.1 ± 0.5 | 31.4 ± 0.5 |  |
| C=NC(C)(Br)CBr | 68.5 ± 0.6 | -4.2 ± 0.5 |  |

N[C@H]1C[C@@H]2[C@@H](P)[C@]12O

| product | barrier (kcal/mol) | reaction energy (kcal/mol) | kind |
|---|---|---|---|
| C=CC(P)/C(O)=C/N | 60.4 ± 2.1 | -15.2 ± 0.6 |  |
| N[C@H]1CC[C@@H](P)C1=O | 63.4 ± 0.6 | -41.3 ± 0.6 |  |
| N[C@H]1C[C@H](CP)C1=O | 68.1 ± 0.6 | -21.0 ± 0.6 |  |
| [NH3+][C@H]1[CH-][C@@H]2[C@@H](P)[C@]12O | 69.3 ± 0.6 | 67.1 ± 0.6 | [1,3] hydrogen shift |

C/C(C=N)=C/N.O=C1CC=C1Br

| product | barrier (kcal/mol) | reaction energy (kcal/mol) | kind |
|---|---|---|---|
| C/C(C=[NH2+])=C/NC1CC([O-])=C1Br | 25.8 ± 0.9 | 7.8 ± 0.9 | addition |
| CC(C=N)(C=N)[C@]1(Br)CCC1=O | 34.9 ± 0.8 | -21.5 ± 0.8 | addition |
| CC1=CN[C@]2(CC=C2Br)O[C@@H]1N | 35.1 ± 0.8 | -12.7 ± 0.8 | [4+2] cycloaddition |
| C/C(=C/N)[C@H](N)[C@]1(Br)C=CC1=O | 36.2 ± 0.9 | -17.5 ± 0.8 | addition |
| CC(C=N)(C=N)C1(O)CC=C1Br | 40.3 ± 0.8 | -3.2 ± 0.8 | addition |
| CC(C=N)(C=N)C1(Br)CCC1=O | 40.7 ± 0.9 | -18.8 ± 0.8 | addition |
| C=C(C=N)[C@H](N)[C@@]1(O)CC=C1Br | 41.3 ± 0.8 | 1.1 ± 0.8 | addition |
| CC(=C=N)[C@H](N)[C@@]1(Br)CCC1=O | 43.0 ± 0.9 | -11.5 ± 0.8 | addition |
| C[C@H](C=N)[C@@H](N)[C@@]1(Br)C=CC1=O | 46.3 ± 0.9 | -14.0 ± 0.8 | addition |

CC(C)C(=O)C=C=CO

| product | barrier (kcal/mol) | reaction energy (kcal/mol) | kind |
|---|---|---|---|
| CC(C)c1ccc(O)o1 | 41.8 ± 0.4 | -29.6 ± 0.4 |  |
| CC(C)C(=O)/C=C/C=O | 51.3 ± 0.4 | -22.6 ± 0.4 | [1,3] hydrogen shift |
| CC(C)C(=O)/C=C\C=O | 52.4 ± 0.4 | -19.8 ± 0.4 | [1,3] hydrogen shift |
| CC(C)C(O)=C=C=CO | 67.1 ± 0.4 | 17.9 ± 0.4 | [1,3] hydrogen shift |

NC1=[S+]CCNS[BH-]1CF

| product | barrier (kcal/mol) | reaction energy (kcal/mol) | kind |
|---|---|---|---|
| N=C1SCCN[SH+][BH-]1CF | 58.5 ± 0.7 | 22.9 ± 0.7 | [1,4] hydrogen shift |

CC1=NCON1.FC1(Br)[C-]2[S+]3NC231

| product | barrier (kcal/mol) | reaction energy (kcal/mol) | kind |
|---|---|---|---|
| CC1=NOCN1[C@]12NS[C@H]1[C@@]2(F)Br | 10.2 ± 0.9 | -73.1 ± 1.0 |  |

CC/C(C)=C(\O)CC(C)=O

| product | barrier (kcal/mol) | reaction energy (kcal/mol) | kind |
|---|---|---|---|
| CC/C(C)=C1/CC(C)(O)O1 | 53.0 ± 0.4 | 12.3 ± 0.4 |  |
| C.C=C(C)C(=O)CC(C)=O | 69.5 ± 0.4 | 9.0 ± 0.4 | loss of methane |
| CC[C@]1(C)O[C@@H](C)C=C1O | 79.0 ± 2.0 | 2.8 ± 0.4 |  |
| CC(C)=O.CCC(C)=C=O | 96.6 ± 0.4 | 19.2 ± 0.4 | loss of acetone |